Computed activation energies (gas phase, no zero-point energy; closed-shell steps only)

Start: C=C/C=C\[SiH3]

| product | barrier (kJ/mol) | kind |
|---|---|---|
| C/C=C\C=[SiH2] | 141 ± 1 | [1,5] hydrogen shift |
| [SiH3]C1C=CC1 | 182 ± 3 | ring closure (ring of 4) |
| [SiH2]=CC1CC1 | 245 ± 8 |  |
| C1=CC[SiH2]C1 | 251 ± 2 |  |
| C1=C[SiH2]CC1 | 285 ± 1 |  |
| C1=C[SiH2]C=C1.[H][H] | 319 ± 1 | loss of hydrogen |

Start: C=C(/C=C/CC)OC(C)=O

| product | barrier (kJ/mol) | kind |
|---|---|---|
| C=C1OC(=O)CC1CCC | 283 ± 9 |  |
| C=C=C=CCC.CC(=O)O | 286 ± 2 | loss of acetic acid |
| C=C(O)OC(=C)/C=C/CC | 320 ± 2 | [1,3] hydrogen shift |
| CCC=C=C1CC(C)(O)O1 | 374 ± 2 |  |
| CCC=C=C1COC(C)O1 | 429 ± 2 |  |

Start: C=C/C=C/C1CCC1

| product | barrier (kJ/mol) | kind |
|---|---|---|
| C1=CC(C2CCC2)C1 | 194 ± 1 | ring closure (ring of 4) |
| C/C=C\C=C1CCC1 | 303 ± 2 | [1,5] hydrogen shift |
| C/C=C\[C@H]1[C@@H]2CC[C@H]12 | 307 ± 1 |  |

Start: C=C(/C=C/Br)C(C)C

| product | barrier (kJ/mol) | kind |
|---|---|---|
| CC(C)C1=CC(Br)C1 | 164 ± 2 | ring closure (ring of 4) |
| Br.C#CC(=C)C(C)C | 302 ± 3 | loss of hydrogen bromide |
| C[C@H]1C[C@]1(C)/C=C/Br | 308 ± 9 |  |
| C[C@H]1C[C@@]1(C)/C=C/Br | 325 ± 9 |  |